Computed reactions, easiest found (gas phase, no zero-point energy; products apart; closed-shell steps only; ±2 kJ/mol)

Reactant: OC1(CBr)CCC1
Product: OCC1(Br)CCC1
Reaction energy: +10 kJ/mol
Barrier: 253 kJ/mol

Reactant: OC1(CBr)CCC1
Product: BrC=C1CCC1.O
Reaction energy: +83 kJ/mol
Barrier: 311 kJ/mol

Reactant: OC1(CBr)CCC1
Product: BrCC1=CCC1.O
Reaction energy: +85 kJ/mol
Barrier: 317 kJ/mol

Reactant: OC1(CBr)CCC1
Product: CCCC(=O)CBr
Reaction energy: -52 kJ/mol
Barrier: 323 kJ/mol

Reactant: OC1(CBr)CCC1
Product: CBr.O=C1CCC1
Reaction energy: +58 kJ/mol
Barrier: 392 kJ/mol